Easiest reactions found, calculated (gas phase, no zero-point energy; products apart; ±0.7 kcal/mol)

reactant: CC(=O)SCF
product: C=S.CC(=O)F
barrier: 55 kcal/mol
reaction energy: 16 kcal/mol

reactant: CC(=O)SCF
product: CC(=S)OCF
barrier: 61 kcal/mol
reaction energy: 8 kcal/mol

reactant: CC(=O)SCF
product: C=C=O.FCS
barrier: 63 kcal/mol
reaction energy: 33 kcal/mol

reactant: CC(=O)SCF
product: C=C(O)SCF
barrier: 71 kcal/mol
reaction energy: 19 kcal/mol

* * *

reactant: N#Cc1ccc(CC(=O)SC[SiH3])cc1
product: N#Cc1ccc(CC2O[SiH2]CS2)cc1
barrier: 50 kcal/mol
reaction energy: -27 kcal/mol

* * *

reactant: C=CCC(=O)SCCCO
product: C=CCC(=O)OCCCS
barrier: 47 kcal/mol
reaction energy: -4 kcal/mol

reactant: C=CCC(=O)SCCCO
product: C=CCC(O)=S.C=CCO
barrier: 57 kcal/mol
reaction energy: 30 kcal/mol

reactant: C=CCC(=O)SCCCO
product: C=CC=C=O.OCCCS
barrier: 65 kcal/mol
reaction energy: 33 kcal/mol

reactant: C=CCC(=O)SCCCO
product: C=CC(C=O)SCCCO
barrier: 76 kcal/mol
reaction energy: 15 kcal/mol

* * *

reactant: CC(=O)SCc1cccs1
product: CC(=S)OCc1cccs1
barrier: 54 kcal/mol
reaction energy: 13 kcal/mol

reactant: CC(=O)SCc1cccs1
product: C=C1OC2(CC=CS2)CS1
barrier: 64 kcal/mol
reaction energy: 28 kcal/mol

reactant: CC(=O)SCc1cccs1
product: C=C=O.SCc1cccs1
barrier: 68 kcal/mol
reaction energy: 36 kcal/mol

reactant: CC(=O)SCc1cccs1
product: C[C@@]1(O)SC=C2SC=C[C@@H]21
barrier: 70 kcal/mol
reaction energy: 19 kcal/mol

reactant: CC(=O)SCc1cccs1
product: C=C(O)SCc1cccs1
barrier: 72 kcal/mol
reaction energy: 21 kcal/mol

reactant: CC(=O)SCc1cccs1
product: CC(=O)S/C=C1/C=CCS1
barrier: 96 kcal/mol
reaction energy: 13 kcal/mol